Retro-[2+1] cycloaddition, calculated reaction energy (electronic energies, gas phase; products apart; machine-learned potential, ±2 kJ/mol)

reaction energy in kJ/mol
- C=CC1SN1N=C → C=CC=S.[CH2-][N+]#N: 6
- O=C1CC1(CCl)/C(=C/Cl)CO → C=C(CCl)/C(=C/Cl)CO.[C-]#[O+]: -74
- CC=C=C1SC1=O → CC=C=C=S.[C-]#[O+]: -25
- CN1C(=O)[C@H]1[C@@H](F)CO → C/N=C\C(F)CO.[C-]#[O+]: -41